Ring closure (ring of 4), calculated (gas phase, no zero-point energy; closed-shell steps only; from a machine-learned potential)

(barrier, reaction energy; kJ/mol)
N=CC(=S)C(=S)Cl | N=CC1=C(Cl)SS1 | 96 ± 9 | -43 ± 2
C/C=C(S)/C(C)=C/C | CC1=C(S)[C@@H](C)[C@@H]1C | 155 ± 2 | +13 ± 2
C=C(CN)/N=N/C | CN1CC(CN)=N1 | 171 ± 2 | +34 ± 2
C/C=C/C(CC)=N/N | CCC1=CC(C)N1N | 177 ± 2 | +92 ± 2
C#CC(=C)/N=C(/C)SC | C#CC1=NC(C)(SC)C1 | 178 ± 3 | +24 ± 3
C=C(CC)C(=C)C(C)O | CCC1=C(C(C)O)CC1 | 184 ± 2 | +25 ± 2
C=CC(=C)/N=C/S | S/C=N/C1=CCC1 | 191 ± 2 | +32 ± 2
C=C(O)/C(C)=C\S | CC1=C(O)CC1S | 193 ± 2 | +23 ± 2
C=C/C(=C/C(C)=O)ON | CC(=O)C1CC=C1ON | 194 ± 3 | +39 ± 3
CCC/C(C=N)=C(\C)CC | CCCC1=CNC1(C)CC | 198 ± 3 | +67 ± 3
C=C(C#N)C(C)=O | CC1=C(C#N)CO1 | 209 ± 2 | +91 ± 2
C/C=C/C(=O)N(C)C | CC1C=C(N(C)C)O1 | 228 ± 2 | +144 ± 2